Isomers, calculated energies in eV (gas phase, no zero-point energy; best shapes found; from a machine-learned potential, ±0.03 eV)

C[C@]12CCC=C1SS[C@@H]2F < CC1(C(F)=S)CCCC1=S < CC1(C(F)=S)CCC=C1S < C[C@]12C[C@H](CC1=S)[C@]2(F)S < C=C(CCCC=S)C(F)=S < C=CCC(=S)/C(C)=C(/F)S
0.00, 0.24, 0.31, 0.84, 1.08, 1.31

CCCCC(O)C(C)=N < C[C@H]1CCC[C@]1(C)NO < CCCC/C=C(/C)NO < C=C(CCCCC)[NH2+][O-]
0.00, 1.16, 1.80, 2.89

O=CC1=CC=CNC1 < C#CCN/C=C\C=O < C1=CC2OC=C2CN1
0.00, 1.56, 1.71

C=C1CC(C)OC1=S < C=C1CC(O)CC1=S < C=C1C=CCC1(O)S < C=CCC(=C)C(=O)S < C=CCC1CC(=S)O1 < C=C1C[C@H]2C[C@]1(S)O2
0.00, 0.26, 0.35, 0.46, 0.90, 1.36

OC(F)(C[SiH3])CCl < OC(Cl)(CF)C[SiH3] < O[C@H](C[SiH3])[C@H](F)Cl < O[C@H](CF)[C@H]([SiH3])Cl
0.00, 0.33, 0.44, 0.58

C[C@@H](N)[C@@H]1CC=NC1 < C[C@H]1NN2CC[C@@H]1C2 < C=CC1CCN(N)C1
0.00, 0.91, 1.41

B[SiH2][C@]1(CC=C)OC(=C)[C@@H]1C < B[SiH2]C12CCCCC(=C1C)O2 < B[SiH2][C@@]12C[C@@H](C)CC(=C1C)O2
0.00, 0.31, 1.07

CCC#C/C=C\C#N < C#C/C=C(\C#N)CC < CC=C=C1C=CC1=N
0.00, 0.09, 1.14

CSC1(C)NC=NC1=O < C[SH+]C1(C)N=CN=C1[O-] < CSC1(C)O/C1=N/C=N < C[S+]1N2CN=C([O-])C21C
0.00, 1.79, 2.11, 2.81

C#CC1(N(C)C)CC1 < C[N+]1(C)C=[C-]C12CC2 < C#CC1([NH+](C)C)[CH-]C1
0.00, 2.32, 2.74